Calculated relative energies of isomers, kcal/mol (electronic energies, gas phase; best shapes found; ±0.6 kcal/mol)

CCC(C)C(=O)C(=S)OC  0.0
CC/C(C)=C(\O)C(=S)OC  1.1
C=C(CC)[C@]1(O)S[C@H]1OC  19.2
C/C=C(C)/C(O)=C(\S)OC  19.6
C=C(CC)/C(O)=C(\S)OC  22.4
CO/C(S)=C(/O)C1(C)CC1  27.4

---

SC1CCBN1  0.0
NB1CCC1S  8.2
NB/C=C\CS  8.6
NBC/C=C/S  9.2
NBCCC=S  10.2
C=CC(S)BN  11.1
NB1CC1CS  24.7

---

C#CC(CC)NC(C)C  0.0
C=C1C(CC)N1C(C)C  1.1
CCC1[C-]=C[NH+]1C(C)C  51.9

---

CC(C=S)/C(CF)=N\N  0.0
N/N=C(/CF)[C@H]1C[C@H]1S  5.6
N=N/C(=C/CCS)CF  5.6
N=NC(CF)CCC=S  7.2
NN/C(=C\CC=S)CF  10.7

---

C=CNC1CCCC1(C)C  0.0
CC(C)(C)/C=C/CCC=N  7.3
C=CC(/N=C/C)C(C)(C)C  9.4
C=CNC(C=C)C(C)(C)C  15.8

---

C#CC(=C)NC(C)=O  0.0
C#CC(=C)OC(C)=N  20.4
C=C=C=C/C(C)=[NH+]/[O-]  56.5
C=C=C=CC(=C)NO  63.6
C=C=C=CC1(C)NO1  69.8
C=C=C=C=C(C)NO  74.6